Isomers, calculated energies in kcal/mol (gas phase, electronic energies; best shapes found)

| isomer | energy |
|---|---|
| CC(=O)N1CN=C1C | 0.0 |
| CC(=O)/C(C)=N\C=N | 3.3 ± 0.6 |
| [C-]#[N+]C(C)(N)C(C)=O | 7.8 ± 0.6 |
| CC(=O)C1(C)N=CN1 | 10.3 ± 0.6 |
| C=C(O)C1(C)N=CN1 | 22.9 ± 0.6 |

---

| isomer | energy |
|---|---|
| CCC/C=C(/C=N/C)CC | 0.0 |
| CC/C=C/C(/C=N/C)CC | 5.6 ± 0.7 |
| C=N[C@H]1[C@H](CC)[C@H]1CCC | 12.7 ± 0.7 |

---

| isomer | energy |
|---|---|
| CCC(=O)OPBr | 0.0 |
| OC1(OPBr)CC1 | 34.0 ± 0.5 |
| CC/C(O)=[O+]\[P-]Br | 46.9 ± 0.5 |

---

| isomer | energy |
|---|---|
| C=C=NCC#CF | 0.0 |
| N=C1CC1C#CF | 6.9 ± 0.5 |
| C=C1C2/C(=C\F)N12 | 9.7 ± 0.5 |
| C=C1NC1C#CF | 13.1 ± 0.5 |
| FC#C[C@H]1[C@@H]2CN12 | 19.5 ± 0.5 |
| C=[C-]/[NH+]=C\C#CF | 37.2 ± 0.5 |

---

| isomer | energy |
|---|---|
| C=C/C(Cl)=C(/C)O | 0.0 |
| C=C/C(O)=C(/C)Cl | 0.6 ± 0.5 |
| C=C(Cl)/C(O)=C\C | 3.8 ± 0.5 |
| CC1(Cl)CC=C1O | 6.3 ± 0.5 |

---

| isomer | energy |
|---|---|
| CC(=O)O[C@H]1C=CC=C[C@@H]1CF | 0.0 |
| CC(=O)O[C@@H]1C=C[C@@H](CF)C=C1 | 0.1 ± 0.8 |
| C=C1O[C@@H]2C=C[C@@H](CF)C[C@@H]2O1 | 14.8 ± 0.8 |

---

| isomer | energy |
|---|---|
| C#C[C@H]1C(C)=C(F)C(=C)[C@H]1C | 0.0 |
| C#C/C(CC)=C(\C)C(F)=C=C | 33.8 ± 0.8 |
| CCC1=C=CCC2=C(F)C12C | 65.0 ± 0.8 |

---

| isomer | energy |
|---|---|
| OC1=NCC=NC1 | 0.0 |
| OC1=NC=CNC1 | 2.3 ± 0.5 |
| OC1=NCCN=C1 | 2.7 ± 0.5 |
| O=C1CNCC=N1 | 6.2 ± 0.5 |
| OC12CN1CC=N2 | 27.1 ± 0.5 |
| N=CCN1CC1=O | 40.3 ± 0.5 |

---

| isomer | energy |
|---|---|
| C1=C[C@H]2C[C@@H](C1)[C@@H]1CC[C@@H]12 | 0.0 |
| C=CCCC1C=CCC=C1 | 11.7 ± 0.4 |
| C1=CC(C2CCC2)C=CC1 | 14.6 ± 0.4 |
| C1=C(C2CCC2)C[C@H]2C[C@@H]12 | 24.3 ± 0.4 |
| C1=C[C@H]2[C@@H](C1)[C@@H]2C1CCC1 | 25.7 ± 0.4 |
| C1=C[C@H]2[C@@H](C1)[C@H]2C1CCC1 | 26.7 ± 0.4 |

---

| isomer | energy |
|---|---|
| CN(C)[C@@H]1C=C[C@@H](CCO)C=C1 | 0.0 |
| CN(C)C1=C[C@H]2[C@H](CCO)[C@H]2C1 | 3.7 ± 0.8 |
| CN(C)[C@H]1[C@@H]2C=C(CCO)C[C@@H]21 | 9.2 ± 0.8 |